Calculated start, saddle point and product (electronic energies, gas phase; from a machine-learned potential, ±0.6 kcal/mol)

CC1SC(C#N)=C1F → C/C=C(\F)C(=S)C#N (ring opening)

Start (Å)
C 1.25 -0.50 1.30
C 0.15 0.39 0.78
S 0.63 1.53 -0.60
C -0.64 0.48 -1.29
C -1.22 0.46 -2.57
N -1.69 0.47 -3.63
C -0.82 -0.23 -0.17
F -1.64 -1.23 0.10
H 0.84 -1.23 2.01
H 1.73 -1.04 0.48
H 2.00 0.09 1.82
H -0.34 0.96 1.57

Saddle point (Å), 27 kcal/mol above the start
C 1.35 0.42 1.54
C 0.21 -0.17 0.80
S -2.14 0.50 0.27
C -1.19 -0.03 -1.05
C -1.69 -0.35 -2.34
N -2.10 -0.59 -3.40
C 0.10 -0.14 -0.61
F 1.19 -0.15 -1.38
H 1.03 0.74 2.53
H 2.12 -0.35 1.68
H 1.79 1.26 1.01
H -0.41 -0.90 1.31

Product (Å), -1 kcal/mol from the start
C 1.66 0.03 1.38
C 0.25 -0.03 0.92
S -2.84 -0.16 0.08
C -1.51 -0.01 -0.84
C -1.66 0.07 -2.28
N -1.81 0.14 -3.42
C -0.13 0.05 -0.36
F 0.78 0.18 -1.34
H 1.79 0.84 2.09
H 1.92 -0.90 1.90
H 2.35 0.17 0.56
H -0.55 -0.14 1.64

Changing bonds at start, saddle and product (Å; atoms numbered as listed): C2–S3 1.86, 2.50, 3.21